Computed reactions, easiest found (electronic energies, gas phase; reactants and products apart; closed-shell steps only)

From N=C=C1CCCCC1C=O

| product | barrier (kcal/mol) | reaction energy (kcal/mol) | kind |
|---|---|---|---|
| N#C[C@]12CCCC[C@H]1[C@@H]2O | 30.6 ± 0.7 | -8.2 ± 0.7 |  |
| N=C1C2=CCCC[C@H]2[C@H]1O | 61.0 ± 0.7 | 7.7 ± 0.7 |  |
| C=CCC(C=O)C(=C)C=N | 68.3 ± 0.7 | 12.7 ± 0.7 |  |
| O=C[C@H]1CCCC[C@@]12C=N2 | 69.2 ± 0.7 | 15.2 ± 0.7 |  |

---

From COC(=N)SC#N

| product | barrier (kcal/mol) | reaction energy (kcal/mol) | kind |
|---|---|---|---|
| COC#N.N=C=S | 36.6 ± 0.5 | 17.9 ± 0.5 |  |
| COC(=S)NC#N | 45.4 ± 0.5 | -4.0 ± 0.5 | [1,3] shift of a group |
| CNC(=O)SC#N | 58.0 ± 0.5 | -16.9 ± 0.5 | [1,3] shift of a group |
| CO.N#CSC#N | 71.3 ± 0.5 | 25.2 ± 0.5 | loss of methanol |

---

From NN1COC1S.O=C=C(F)NCl

| product | barrier (kcal/mol) | reaction energy (kcal/mol) | kind |
|---|---|---|---|
| NN1CO[C@H]1S[C@](F)([C]O)NCl | 39.6 ± 0.8 | 13.5 ± 0.8 | addition |

---

From C[C@H]1ON(COCP)C[C@@H]1O

| product | barrier (kcal/mol) | reaction energy (kcal/mol) | kind |
|---|---|---|---|
| C=P.C[C@H]1ON(CO)C[C@@H]1O | 55.0 ± 0.8 | 13.5 ± 0.8 |  |
| C[C@@H](O)[C@@H](O)C/N=C/OCP | 60.2 ± 2.1 | -38.3 ± 0.8 |  |
| CCON(CC=O)COCP | 88.8 ± 0.8 | 11.3 ± 0.8 |  |

---

From C=C(CNC)C(=N)F

| product | barrier (kcal/mol) | reaction energy (kcal/mol) | kind |
|---|---|---|---|
| C=[NH+]C/C(C)=C(\[NH-])F | 41.8 ± 0.6 | 40.4 ± 0.6 | [1,5] hydrogen shift |
| C=C(C#N)CNC.F | 51.7 ± 0.6 | 4.8 ± 0.6 | loss of hydrogen fluoride |
| C=C(C)C(=N)F.C=N | 52.5 ± 0.6 | 13.7 ± 0.6 |  |
| C[NH+]1CC(=C([NH-])F)C1 | 60.9 ± 0.6 | 55.4 ± 0.6 | ring closure (ring of 4) |
| C=CCNC.N#CF | 105.5 ± 0.6 | 40.6 ± 0.6 |  |
| C=CC(=N)F.C=NC | 109.0 ± 0.6 | 20.7 ± 0.6 |  |

---

From NBCN.O=NNCCO

| product | barrier (kcal/mol) | reaction energy (kcal/mol) | kind |
|---|---|---|---|
| NCB(N)N(CCO)N=O.[H][H] | 41.7 ± 0.8 | -15.5 ± 0.7 |  |

---

From C=CC(=S)C=N.CSC1CNO1

| product | barrier (kcal/mol) | reaction energy (kcal/mol) | kind |
|---|---|---|---|
| CSC1(C/C=C(\S)C=N)CNO1 | 42.7 ± 0.8 | -26.3 ± 0.8 | addition |

---

From NC#CC(N)O.OC1CBCO1

| product | barrier (kcal/mol) | reaction energy (kcal/mol) | kind |
|---|---|---|---|
| N=C=CC(N)O.OC1CBCO1 | 33.1 ± 0.9 | -14.0 ± 0.8 |  |